Computed reactions, easiest found (gas phase, electronic energies; reactants and products apart; closed-shell steps only; machine-learned potential)

Reactions of CN1NC=CCC1(C)O
  C=NC(C)(O)CCC=N   activation energy 41.7 ± 0.6 kcal/mol, energy change -10.8 ± 0.6 kcal/mol
  C/N=C(/C)O.C=CC=N   activation energy 45.6 ± 0.6 kcal/mol, energy change 2.1 ± 0.6 kcal/mol
  CN1[NH2+]C=C[CH-]C1(C)O   activation energy 56.0 ± 0.6 kcal/mol, energy change 44.0 ± 0.7 kcal/mol
  CC1=CC=CNN1C.O   activation energy 65.1 ± 0.6 kcal/mol, energy change 17.7 ± 0.6 kcal/mol
  CNN/C=C\C=C(\C)O   activation energy 69.9 ± 0.7 kcal/mol, energy change 10.6 ± 0.6 kcal/mol
  C=C(O)C/C=C\NNC   activation energy 71.1 ± 0.6 kcal/mol, energy change 19.1 ± 0.6 kcal/mol
  CNN/C=C\C=C(/C)O   activation energy 73.0 ± 0.7 kcal/mol, energy change 15.1 ± 0.6 kcal/mol
  CNN/C=C\CC(C)=O   activation energy 75.0 ± 0.7 kcal/mol, energy change 5.3 ± 0.6 kcal/mol

---

Reactions of CC/C=C(/CC)C(O)CC
  C/C=C/C(=C/O)CC.CC   activation energy 75.0 ± 0.4 kcal/mol, energy change 14.6 ± 0.4 kcal/mol
  CCC[C@@]1(CC)[C@H](C)[C@H]1O   activation energy 79.9 ± 0.4 kcal/mol, energy change 6.9 ± 0.4 kcal/mol
  C=C.CC/C=C/C(O)CC   activation energy 81.6 ± 2.0 kcal/mol, energy change 24.6 ± 0.4 kcal/mol
  CC.CC/C=C(\C=O)CC   activation energy 88.0 ± 0.4 kcal/mol, energy change 9.2 ± 0.4 kcal/mol
  C.C=C[C@]1(CC)[C@H](C)[C@@H]1O   activation energy 96.9 ± 2.1 kcal/mol, energy change 27.1 ± 0.4 kcal/mol

---

Reactions of C[C@@]12O[C@@H]1PCCS2
  CC1SCCPC1=O   activation energy 43.1 ± 0.7 kcal/mol, energy change -21.5 ± 0.6 kcal/mol
  CC(=O)C1PCCS1   activation energy 44.7 ± 0.6 kcal/mol, energy change -26.5 ± 0.6 kcal/mol
  CC1(O)C=PCCS1   activation energy 51.6 ± 0.6 kcal/mol, energy change -12.2 ± 0.6 kcal/mol
  C=C1SCCPC1O   activation energy 54.1 ± 0.6 kcal/mol, energy change -8.3 ± 0.6 kcal/mol
  C=CP[C@H]1O[C@@]1(C)S   activation energy 76.3 ± 2.1 kcal/mol, energy change 21.6 ± 0.6 kcal/mol

---

Reactions of C=C(Br)/C(N)=C/Cl
  NC1=C(Br)CC1Cl   activation energy 35.7 ± 0.5 kcal/mol, energy change 3.2 ± 0.5 kcal/mol
  C[C@@]1(Br)C(=N)[C@H]1Cl   activation energy 66.5 ± 2.1 kcal/mol, energy change 23.7 ± 0.5 kcal/mol

---

Reactions of CC1=CN1N.NC1=C(Br)CN1
  C[C@@]1([C@@]2(Br)CN=C2N)CN1N   activation energy 8.8 ± 0.8 kcal/mol, energy change -75.0 ± 0.8 kcal/mol
  C[C@@H]1[C@@H]([C@@]2(Br)CN=C2N)N1N   activation energy 10.8 ± 0.8 kcal/mol, energy change -74.6 ± 0.8 kcal/mol

---

Reactions of C=CC(C)(COC)OCCF
  C/C=C(\C)COC.O=CCF   activation energy 46.6 ± 0.8 kcal/mol, energy change 6.1 ± 0.8 kcal/mol
  C/C=C(/C)COC.O=CCF   activation energy 47.0 ± 0.8 kcal/mol, energy change 6.9 ± 0.8 kcal/mol
  COCC1(C)CC1.O=CCF   activation energy 76.7 ± 2.1 kcal/mol, energy change 13.0 ± 0.8 kcal/mol
  C=CC(C)(C)OCCF.C=O   activation energy 92.8 ± 2.1 kcal/mol, energy change 7.5 ± 0.8 kcal/mol
  C[C@@H]1COC[C@@]1(C)OCCF   activation energy 96.7 ± 0.8 kcal/mol, energy change -19.9 ± 0.8 kcal/mol